Lowest calculated barriers found (electronic energies, gas phase; reactants and products apart)

Reactions of COC1C=C=C(Br)CC1
- BrC1=CC=CCC1.C=O: barrier 1.88 ± 0.03 eV   ΔE -1.34 ± 0.03 eV  (loss of formaldehyde)
- Br.COC1=CC#CCC1: barrier 2.50 ± 0.03 eV   ΔE 1.30 ± 0.03 eV  (loss of hydrogen bromide)
- C=C=C(Br)C/C=C\OC: barrier 2.50 ± 0.03 eV   ΔE -0.26 ± 0.03 eV


Reactions of CN.C[Si](C)(C)C1CO1
- CNC(CO)[Si](C)(C)C: barrier 1.87 ± 0.03 eV   ΔE -1.36 ± 0.03 eV


Reactions of C=CC(=C)C.FC(F)(F)C1CO1
- CC(C)=CC[C@@H]1O[C@@H]1C(F)(F)F: barrier 2.38 ± 0.04 eV   ΔE -1.02 ± 0.04 eV  (addition)
- C/C=C(/C)CC1(C(F)(F)F)CO1: barrier 2.44 ± 0.04 eV   ΔE -1.11 ± 0.04 eV  (addition)
- C=CC(C)(C)[C@@H]1O[C@H]1C(F)(F)F: barrier 2.68 ± 0.10 eV   ΔE -1.04 ± 0.04 eV  (addition)
- C=C(C)[C@@H](C)[C@H]1O[C@H]1C(F)(F)F: barrier 2.69 ± 0.09 eV   ΔE -0.96 ± 0.04 eV  (addition)


Reactions of C#[N+][O-].FCC1CO1
- [O-][N+]#CCC(O)CF: barrier 2.27 ± 0.02 eV   ΔE -1.78 ± 0.02 eV
- [CH]N1OCC(CF)O1: barrier 2.52 ± 0.03 eV   ΔE 1.00 ± 0.03 eV
- FCC1CO1.[C-]#[N+]O: barrier 2.88 ± 0.02 eV   ΔE 0.64 ± 0.02 eV  (hydrogen shift, carried by another molecule)